Ring closure (ring of 6), calculated barrier (gas phase, no zero-point energy; ±0.7 kcal/mol)

(barrier; kcal/mol)
C=N/C(=C\C=O)CC#CC | CC#CCC1=NCOC=C1 | 9.0
C/C(C(=O)CN)=C(\Cl)C#CO | CC1=C(CN)OC(O)=C=C1Cl | 15.6
C=C=C/N=C(/F)C=N | C=C1C=NC(F)=CN1 | 26.3
C=C(C#CC(=S)S)C=O | O=CC1=C=C=C(S)SC1 | 37.4
CC(=C=C=C=NC=O)N=O | C/C(N=O)=C1\C#CN=CO1 | 42.5
C#CC1=C(N=N)CCCN1 | C1=CNN=C2CCCNC=12 | 44.8